Calculated reaction path (gas phase, electronic energies; from a machine-learned potential, ±4 kJ/mol)

CC#C/C=C(/OC(F)(F)F)C1CC1 → CC=C=CC(OC(F)(F)F)=C1CC1 ([1,5] hydrogen shift)

22
reactant, positions in Å
C 2.45 -0.34 -0.43
C 2.27 1.10 -0.82
C 1.06 0.24 -0.55
C 0.25 0.47 0.64
C -1.08 0.34 0.74
O 1.00 0.96 1.73
C 0.98 0.26 2.87
F 1.93 0.76 3.65
F -0.17 0.36 3.53
F 1.22 -1.04 2.69
C -1.88 -0.13 -0.34
C -2.58 -0.52 -1.25
C -3.42 -1.00 -2.34
H 2.82 -0.54 0.56
H 2.75 -1.05 -1.19
H 2.44 1.37 -1.85
H 2.51 1.84 -0.09
H 0.47 -0.07 -1.41
H -1.58 0.58 1.66
H -4.25 -0.32 -2.51
H -2.85 -1.07 -3.26
H -3.82 -1.99 -2.11

22
transition state, 250 kJ/mol above the reactant
C 2.08 -0.03 -0.57
C 1.14 0.82 -1.40
C 0.65 0.10 -0.19
C 0.11 0.54 1.03
C -1.26 0.69 1.24
O 0.94 0.53 2.16
C 1.03 -0.62 2.86
F 1.85 -0.40 3.87
F -0.15 -1.01 3.35
F 1.50 -1.63 2.13
C -2.04 0.42 0.14
C -1.73 -0.19 -0.95
C -2.10 -0.22 -2.39
H 2.81 0.47 0.06
H 2.40 -0.97 -0.99
H 0.87 0.44 -2.38
H 1.22 1.90 -1.34
H -0.61 -0.72 -0.66
H -1.64 0.78 2.25
H -2.80 0.58 -2.63
H -1.21 -0.11 -3.01
H -2.56 -1.17 -2.65

22
product, 63 kJ/mol relative to the reactant
C 2.64 0.34 -0.48
C 1.43 0.28 -1.42
C 1.28 0.30 0.03
C 0.44 0.28 1.05
C -1.02 0.23 1.00
O 0.95 0.39 2.36
C 1.28 -0.77 2.96
F 1.66 -0.50 4.20
F 0.25 -1.63 3.01
F 2.28 -1.40 2.34
C -1.70 -0.09 -0.09
C -2.34 -0.42 -1.17
C -2.75 0.56 -2.24
H 3.18 1.27 -0.41
H 3.24 -0.56 -0.37
H 1.24 -0.65 -1.94
H 1.18 1.18 -1.97
H -2.60 -1.46 -1.32
H -1.55 0.48 1.91
H -2.46 1.57 -1.97
H -2.28 0.30 -3.19
H -3.83 0.54 -2.39

Changing bonds at start, saddle and product (Å; atoms numbered as listed): C3–H18 1.08, 1.58, 4.47; C12–H18 3.09, 1.27, 1.08